Loss of formic acid, calculated barrier (gas phase, no zero-point energy; closed-shell steps only; machine-learned potential)

barrier in kcal/mol
CCCNC(O)O | CCCN.O=CO | 35.4 ± 0.5
O=COC(=O)CO | O=C=CO.O=CO | 44.0 ± 0.3
CCCC(F)(OCO)C(C)=O | CCC/C(F)=C(/C)O.O=CO | 64.1 ± 0.8
CCCC(F)(OCO)C(C)=O | CCC[C@]1(F)O[C@@H]1C.O=CO | 72.6 ± 0.8
C=CC(CC(=O)O)OC/C=C/C#N | C=CC(=C)OC/C=C/C#N.O=CO | 84.9 ± 0.9
CCCCNC(=O)O | CCCC=N.O=CO | 102.6 ± 0.6